[1,3] hydrogen shift: 15 computed examples (electronic energies, gas phase; closed-shell steps only; from a machine-learned potential, ±0.6 kcal/mol)

(reaction energy, barrier; kcal/mol)
O=C=NCC1CNN1S>>O=C=NCC1C[NH2+]N1[S-]  20.4  30.6
CNOCC(O)=S>>CNOCC(=O)S  -0.3  31.4
CC(=O)C(C)NCS>>CC(=O)C(C)[NH2+]C[S-]  20.1  33.5
CO[C@H]1[C@@H](C)[C@@]1(Br)N(N)P>>CO[C@H]1[C@@H](C)[C@@]1(Br)N([NH3+])[PH-]  36.9  44.8
CS(=O)C1C=CCCC1F>>C[S+](O)[C-]1C=CCCC1F  20.4  47.1
CS(=O)C1C=CCCC1>>[CH2-][S+](O)C1C=CCCC1  27.5  49.5
C=C(C)/C=C(\C)NN>>C=C(C)C/C(C)=N/N  -9.5  54.4
S=Cc1ccc(S)s1>>S=CC1=CCC(=S)S1  9.8  64.0
CC(=O)C1C=CCCC1>>C=C(O)C1C=CCCC1  11.7  68.6
C=C(O)/C(O)=N/C>>C/N=C(\O)C(C)=O  -11.3  68.8
CC(=O)C1(CO)CCO1>>C=C(O)C1(CO)CCO1  11.9  72.8
O=C1CNOCC1=O>>O=C1CNOC=C1O  -3.4  75.2
CC(=O)NC1C=CCCC1>>C=C([O-])[NH2+]C1C=CCCC1  42.6  75.4
C/C(=N/O)C(F)Cl>>C[C@H](N=O)[C@H](F)Cl  17.2  80.4
O=C1[C@H]2CNN(C2)[C@@H]1CBr>>OC1=C2CNN(C2)C1CBr  60.2  84.3